Computed reactions, easiest found (electronic energies, gas phase; reactants and products apart; closed-shell steps only; machine-learned potential)

Start: C/C=C(F)/C(=C\C)C(C)(C)S
1. C=C/C(=C(/F)CC)C(C)(C)S; barrier 168 ± 3 kJ/mol, reaction energy 13 ± 3 kJ/mol  ([1,5] hydrogen shift)
2. CC(C)=S.CC=C=C(F)CC; barrier 226 ± 3 kJ/mol, reaction energy 141 ± 3 kJ/mol
3. C=CC(=C(C)C)/C(F)=C/C.S; barrier 267 ± 9 kJ/mol, reaction energy 75 ± 3 kJ/mol  (loss of hydrogen sulfide)
4. C=C(C)S.CC=C=C(F)CC; barrier 316 ± 3 kJ/mol, reaction energy 159 ± 3 kJ/mol
Start: FC1=C(Cl)[C@@H]2[C@H](S)[C@H]12
1. FC1=CC(S)C=C1Cl; barrier 124 ± 9 kJ/mol, reaction energy -178 ± 2 kJ/mol  (ring opening)
2. FC1=C[C@@H](C=S)[C@@H]1Cl; barrier 145 ± 2 kJ/mol, reaction energy -79 ± 2 kJ/mol
3. F[C@H]1C(Cl)=C[C@@H]1C=S; barrier 162 ± 2 kJ/mol, reaction energy -79 ± 2 kJ/mol
4. FC1=C[C@H]2CS[C@@]12Cl; barrier 238 ± 3 kJ/mol, reaction energy -87 ± 3 kJ/mol
5. FC1=C/C(=C/S)C1Cl; barrier 241 ± 2 kJ/mol, reaction energy -83 ± 2 kJ/mol
6. FC1=C(Cl)CC1C=S; barrier 241 ± 3 kJ/mol, reaction energy -83 ± 2 kJ/mol
Start: C=CSC1=CNC1C
1. C=CS/C(C=N)=C\C; barrier 107 ± 2 kJ/mol, reaction energy -73 ± 2 kJ/mol  (ring opening)
2. C=C.CC1N=CC1=S; barrier 339 ± 2 kJ/mol, reaction energy 63 ± 2 kJ/mol  (loss of ethylene)
Start: C=C(O)C(C)(Br)C#CO
1. Br.C=C(O)C(C)=C=C=O; barrier 135 ± 3 kJ/mol, reaction energy -35 ± 3 kJ/mol  (loss of hydrogen bromide)
2. C[C@]1(Br)C(=C=O)[C@@]1(C)O; barrier 151 ± 3 kJ/mol, reaction energy -71 ± 3 kJ/mol
3. C=C=O.CC(Br)=C=CO; barrier 207 ± 3 kJ/mol, reaction energy 25 ± 3 kJ/mol  (loss of ketene)
4. C=C(O)C(C)(Br)C=C=O; barrier 258 ± 3 kJ/mol, reaction energy -138 ± 3 kJ/mol
Start: CCC(OC(=O)F)C(=O)OC
1. C/C=C\C(=O)OC.O=C(O)F; barrier 212 ± 3 kJ/mol, reaction energy 58 ± 3 kJ/mol
2. CCC1=C(OC)OC(O)(F)O1; barrier 279 ± 3 kJ/mol, reaction energy 141 ± 3 kJ/mol
3. CC/C(OC(=O)F)=C(\O)OC; barrier 317 ± 3 kJ/mol, reaction energy 127 ± 3 kJ/mol  ([1,3] hydrogen shift)
4. CCC(=C=O)OC(=O)F.CO; barrier 347 ± 3 kJ/mol, reaction energy 224 ± 3 kJ/mol  (loss of methanol)
Start: COC1CCN1.C[SiH2]C#CF
1. CO[C@@H]1NC[C@@H]1/C=C(\F)[SiH2]C; barrier 271 ± 3 kJ/mol, reaction energy -186 ± 3 kJ/mol